Easiest reactions found, calculated (gas phase, electronic energies; relative to separate molecules; products apart, ions in contact; closed-shell steps only)

# C=C(N)/N=N/C.C[C@@H]1O[Si@@H]1Br
* C/N=N/[C@@](C)(N)[C@@]1(C)O[Si@@H]1Br, barrier 182 ± 9 kJ/mol, ΔE -100 ± 3 kJ/mol  (addition)

# CC(C)CC[C@@H]1N[C@@H]1S
* CC(C)CCC(N)C=S, barrier 143 ± 3 kJ/mol, ΔE -53 ± 3 kJ/mol
* CC(C)CCC(=N)CS, barrier 252 ± 9 kJ/mol, ΔE -78 ± 3 kJ/mol
* CC(C)CCCC(=N)S, barrier 267 ± 9 kJ/mol, ΔE -89 ± 3 kJ/mol
* CC(C)CCC1C=N1.S, barrier 271 ± 3 kJ/mol, ΔE 119 ± 3 kJ/mol  (loss of hydrogen sulfide)

# COC1C=NC1
* C=N/C=C/OC, barrier 114 ± 2 kJ/mol, ΔE -42 ± 2 kJ/mol  (ring opening)
* C1=CNC1.C=O, barrier 238 ± 2 kJ/mol, ΔE 74 ± 2 kJ/mol  (loss of formaldehyde)

# NCS/C(=C/O)CNO
* C=N.OCC(=S)CNO, barrier 191 ± 3 kJ/mol, ΔE 113 ± 3 kJ/mol

# CC1=C(C)[C@@H](C)O[C@H]1O
* C/C(C=O)=C(\C)C(C)O, barrier 187 ± 2 kJ/mol, ΔE 42 ± 2 kJ/mol
* C/C=C(\C)[C@@]1(C)O[C@H]1O, barrier 295 ± 2 kJ/mol, ΔE 95 ± 2 kJ/mol  ([1,3] shift of a group)
* C=C/C(C)=C(/C)C(O)O, barrier 296 ± 2 kJ/mol, ΔE 68 ± 2 kJ/mol
* C[C@@H]1[C@@H](C)O[C@H]2O[C@]21C, barrier 301 ± 2 kJ/mol, ΔE 61 ± 2 kJ/mol

# C#CN(OC)C(=C)C(=C)C
* C=C=NC(=C)C(=C)C.C=O, barrier 106 ± 3 kJ/mol, ΔE -169 ± 3 kJ/mol  (loss of formaldehyde)
* C#C/N=C(\C)C(=C)C.C=O, barrier 115 ± 3 kJ/mol, ΔE -148 ± 3 kJ/mol  (loss of formaldehyde)
* C=C(C)C1=[N+](OC)[C-]=CC1, barrier 160 ± 3 kJ/mol, ΔE 2 ± 3 kJ/mol  (ring closure (ring of 5))
* C=C(C)C1=[N+]=C=CC1.C[O-], barrier 268 ± 9 kJ/mol, ΔE 92 ± 9 kJ/mol  (loss of methoxide)